Computed activation energies (gas phase, electronic energies; relative to separate molecules; from a machine-learned potential)

**C=C/C=C/OC.N#COC(F)(F)F**

| product | barrier (kJ/mol) | kind |
|---|---|---|
| COC1C=CCN=C1OC(F)(F)F | 101 ± 4 | [4+2] cycloaddition |
| C=C=CC(/N=C/OC(F)(F)F)OC | 194 ± 4 | addition |
| C=CC(C=O)/C(=N\C)OC(F)(F)F | 259 ± 4 |  |
| CO/C=C/C(CC(F)(F)F)N=C=O | 294 ± 9 |  |